[1,3] hydrogen shift, calculated (gas phase, no zero-point energy; closed-shell steps only; from a machine-learned potential, ±0.03 eV)

(reaction energy, barrier; eV)
NCNC(=O)CC(=O)OO>>[NH3+]C/N=C(\[O-])CC(=O)OO  1.56  1.95
O=C(CCF)NCC(F)(F)F>>O/C(CCF)=N/CC(F)(F)F  0.59  2.08
CC(=O)OC(=S)OC(N)=O>>CC(=O)OC(=S)OC(=N)O  0.91  2.36
O=C1NC(=O)C(C2CC2)N1>>O=C1N=C(O)NC1C1CC1  0.78  2.39
C=C1NCC(F)(F)N1C>>CC1=NCC(F)(F)N1C  -0.51  2.61
BCOCN=C>>BCO/C=N/C  -0.56  3.18